Calculated start, saddle point and product (gas phase, electronic energies; from a machine-learned potential, ±3 kJ/mol)

CC(Cl)Cc1ccccc1 → C/C=C/c1ccccc1.Cl (loss of hydrogen chloride)

21
reactant, positions in Å
C 0.53 3.15 -0.91
C -0.23 1.95 -0.37
Cl -1.98 2.19 -0.72
C 0.26 0.64 -0.98
C 0.04 -0.60 -0.15
C 1.03 -1.59 -0.13
C 0.88 -2.74 0.62
C -0.27 -2.93 1.38
C -1.26 -1.96 1.37
C -1.11 -0.80 0.61
H 0.46 3.19 -1.99
H 0.13 4.07 -0.50
H 1.58 3.07 -0.63
H -0.16 1.91 0.71
H 1.34 0.75 -1.15
H -0.19 0.53 -1.97
H 1.93 -1.44 -0.71
H 1.66 -3.49 0.62
H -0.40 -3.83 1.96
H -2.16 -2.09 1.95
H -1.89 -0.06 0.61

21
transition state, 217 kJ/mol above the reactant
C 0.62 3.18 -0.78
C 0.09 1.91 -0.24
Cl -2.27 2.06 -1.28
C 0.36 0.67 -0.83
C 0.14 -0.61 -0.10
C 1.11 -1.61 -0.15
C 0.93 -2.79 0.55
C -0.23 -2.99 1.30
C -1.21 -2.00 1.34
C -1.03 -0.81 0.64
H 0.81 3.10 -1.85
H -0.04 4.01 -0.58
H 1.58 3.35 -0.28
H -0.45 1.94 0.69
H 1.09 0.67 -1.63
H -0.71 0.99 -1.35
H 2.01 -1.45 -0.73
H 1.69 -3.56 0.51
H -0.37 -3.92 1.84
H -2.11 -2.16 1.90
H -1.80 -0.06 0.64

21
product, 46 kJ/mol relative to the reactant
C 0.68 3.22 -0.79
C 0.30 1.94 -0.13
Cl -2.74 1.45 -1.82
C 0.67 0.73 -0.57
C 0.31 -0.56 0.05
C 1.06 -1.70 -0.27
C 0.77 -2.93 0.31
C -0.28 -3.04 1.21
C -1.05 -1.92 1.51
C -0.76 -0.69 0.94
H 1.34 3.04 -1.64
H -0.20 3.75 -1.15
H 1.19 3.88 -0.09
H -0.31 2.01 0.76
H 1.31 0.67 -1.44
H -1.54 1.30 -1.40
H 1.88 -1.61 -0.97
H 1.37 -3.79 0.07
H -0.52 -4.00 1.66
H -1.89 -2.01 2.20
H -1.39 0.16 1.17

Changing bonds at start, saddle and product (Å; atoms numbered as listed): C2–Cl3 1.81, 2.59, 3.52; C4–H16 1.09, 1.23, 2.43; Cl3–H16 2.75, 1.89, 1.29


CC(=O)CCC(Cl)CO → C=C(C)O.C=C(Cl)CO

20
reactant, positions in Å
C 0.43 0.42 -0.96
C 1.30 -0.49 -0.11
Cl 2.70 -1.02 -1.09
C -0.80 0.94 -0.20
C -1.64 -0.18 0.37
C -2.41 -1.03 -0.62
O -1.67 -0.41 1.56
C 1.78 0.15 1.18
O 2.31 1.43 0.88
H 0.13 -0.12 -1.85
H 1.03 1.27 -1.28
H 0.77 -1.41 0.15
H -1.40 1.53 -0.89
H -0.49 1.58 0.62
H -3.06 -0.40 -1.23
H -1.71 -1.53 -1.30
H -2.99 -1.77 -0.09
H 2.53 -0.50 1.64
H 0.92 0.22 1.85
H 2.76 1.76 1.66

20
transition state, 271 kJ/mol above the reactant
C 0.39 0.94 -0.63
C 1.19 0.01 0.04
Cl 1.76 -1.36 -0.93
C -1.61 0.82 -0.01
C -1.64 -0.56 0.10
C -2.22 -1.47 -0.93
O -0.90 -1.09 1.03
C 2.14 0.45 1.11
O 3.23 1.15 0.52
H 0.19 0.81 -1.68
H 0.44 1.97 -0.29
H 0.12 -0.67 0.82
H -2.17 1.31 -0.80
H -1.41 1.39 0.88
H -2.86 -0.93 -1.62
H -1.41 -1.94 -1.49
H -2.79 -2.26 -0.45
H 2.49 -0.42 1.67
H 1.59 1.10 1.80
H 3.94 1.19 1.16

20
product, 130 kJ/mol relative to the reactant
C 1.39 1.30 -0.69
C 2.15 0.55 0.10
Cl 2.72 -1.01 -0.43
C -2.33 0.56 -0.23
C -2.06 -0.73 -0.45
C -3.07 -1.76 -0.83
O -0.82 -1.28 -0.36
C 2.61 0.91 1.48
O 4.01 0.95 1.60
H 1.08 0.97 -1.67
H 1.06 2.27 -0.34
H -0.19 -0.59 -0.14
H -3.34 0.93 -0.32
H -1.55 1.26 0.05
H -4.06 -1.32 -0.90
H -2.81 -2.20 -1.79
H -3.08 -2.56 -0.09
H 2.17 0.20 2.19
H 2.25 1.91 1.72
H 4.35 0.07 1.40

Bond lengths, start to saddle to product (Å; atoms in order): C1–C4 1.53, 2.10, 3.81; C2–H12 1.09, 1.49, 2.61; O7–H12 2.99, 1.12, 0.96